[R]C=CCCl with fluoride: computed barriers against R (gas phase, electronic energies; relative to the pair in contact; products in contact; lowest routes found; from a machine-learned potential, ±0.7 kcal/mol)

R = 4-aminophenyl: Nc1ccc(/C=C/CCl)cc1.[F-] → C=CC(F)c1ccc(N)cc1.[Cl-]

| R | barrier (kcal/mol) | reaction energy (kcal/mol) |
|---|---|---|
| trifluoromethyl | 9.6 | -23.4 |
| dimethylamino | 10.6 | -19.2 |
| 2-furyl | 12.3 | -24.1 |
| methoxymethyl | 13.1 | -18.1 |
| 4-fluorophenyl | 17.6 | -19.4 |
| 4-aminophenyl | 19.0 | -20.0 |